[1,2] shift of a group, calculated barrier and reaction energy (electronic energies, gas phase; closed-shell steps only; ±2 kJ/mol)

(barrier, reaction energy; kJ/mol)
N#C/C=C\O → [C-]#[N+]/C=C\O: 249, 102
N#C/C=C\[N+](=O)[O-] → N#C/C=C\ON=O: 227, -30
CC(=O)C(=O)BCC=S → CC(=O)[BH-](C#[O+])CC=S: 60, -74
CCC(O)N(S)O[SiH3] → CCC(O)/N=[SH]/O[SiH3]: 137, -17
N#C/C=C/Br → [C-]#[N+]/C=C/Br: 250, 98
CS(=O)/C=C\C#N → CSO/C=C/C#N: 256, -18